Isomers, calculated energies in eV (gas phase, no zero-point energy; best shapes found)

C[C@H]1[C@@H]2CC[C@@]1(F)C=N[SiH2]2  0.00
C[C@H]1[C@@H]([SiH3])CC[C@@]1(F)C#N  0.74 ± 0.03
F[C@]12[C]NC[C@H]1[C@@H]([SiH3])CC2  2.29 ± 0.03
C=C[C@H]([SiH3])[C@H](C)C(F)=C=N  2.94 ± 0.03
C=CC([SiH3])CCC(F)=C=N  3.00 ± 0.03

CC(C)CNC(C)(O)CN  0.00
CC(C)CC(C)(O)NCN  0.11 ± 0.03
CC(C)CC(C)(CN)NO  1.52 ± 0.03

C/N=C(/CCl)C(N)=O  0.00
CC(=O)/C(CCl)=N/N  0.79 ± 0.02
CN1NC(=O)C1CCl  1.41 ± 0.02
C[N+](=N)/C(=C/[O-])CCl  2.10 ± 0.03
CN(N)C(=C=O)CCl  2.26 ± 0.02

ON[C]C1=CN=CC1  0.00
C=C/N=C\C#CNO  0.68 ± 0.02
ONC1=C=CN=CC1  0.73 ± 0.02

C[C@@H]1CC[Si@@H](O)SC1(C)C  0.00
CC(C)(S)[C@H]1CC[Si@@H](O)C1  0.93 ± 0.03
C[SiH](O)C/C=C/C(C)(C)S  1.38 ± 0.03
CCC1C[SiH]([O-])[SH+]C1(C)C  1.84 ± 0.03
C=CC(C[SiH2]O)C(C)(C)S  2.01 ± 0.03

CC/C(=N/CBr)OC  0.00
CC/C(Br)=N/COC  0.09 ± 0.03
C=NC(Br)(CC)OC  0.20 ± 0.03

C/C=C\[SiH](C)Br  0.00
C/C=C(\Br)[SiH2]C  1.45 ± 0.02
CCC1(Br)C[SiH2]1  2.44 ± 0.02

C/N=C/C(C)(N)C(N)=S  0.00
C/N=C/C(N)CC(N)=S  0.13 ± 0.03
CNCC(=N)CC(N)=S  0.21 ± 0.03
C/N=C/[C@]1(N)C[C@]1(N)S  1.32 ± 0.03

CC1=CCC(=O)C(=O)N1  0.00
C=C1C(C)=[NH+]C([O-])=C1O  1.50 ± 0.09
CC1=C2CC2(O)C(=O)N1  2.32 ± 0.03
CC1=C2CC2(O)C(O)=N1  2.86 ± 0.03

C=C1CNNC1(C)C  0.00
C#CC(C)(C)NCN  0.38 ± 0.02
C#CC(C)(C)NNC  1.31 ± 0.02
C[NH+]1C=[C-]C(C)(C)N1  2.58 ± 0.02